Partners for C=C(C)COC(=O)OC: lowest computed barriers found (gas phase, no zero-point energy; reactants and products apart; closed-shell steps only; machine-learned potential, ±3 kJ/mol)

- formic acid → C=C(COC(=O)OC)CC(O)O (barrier 164 kJ/mol, reaction energy -7 kJ/mol)
- hydrazine → COC(=O)OCC(C)(C)NN (barrier 215 kJ/mol, reaction energy -90 kJ/mol)
- hydroxylamine → C=C(C)COC(=O)ON.CO (barrier 218 kJ/mol, reaction energy 15 kJ/mol)
- hydrogen chloride → C=C(C)COC(O)(Cl)OC (barrier 84 kJ/mol, reaction energy 52 kJ/mol)
- hydrogen bromide → COC(=O)OCC(C)(C)Br (barrier 126 kJ/mol, reaction energy -98 kJ/mol)
- ethanol → C=C(C)COC(O)(OC)OCC (barrier 174 kJ/mol, reaction energy 12 kJ/mol)
- trimethylphosphine → C=C(C)CO.COC(=O)CP(C)C (barrier 342 kJ/mol, reaction energy 21 kJ/mol)
- vinyl alcohol → COC(=O)OCC(C)(C)CC=O (barrier 121 kJ/mol, reaction energy -136 kJ/mol)
- ammonia → C=C(C)COC(N)(O)OC (barrier 199 kJ/mol, reaction energy 36 kJ/mol)